Isomers, calculated energies in kJ/mol (gas phase, no zero-point energy; best shapes found; machine-learned potential)

isomer,energy
CC[Si@@H]1CC[C@@H](N)O1,0
CC[C@H]1N[SiH2][C@@H](C)O1,134 ± 2
C[C@H]1O[C@H](N)CC[SiH2]1,178 ± 2
CC(O)[SiH2]CCC=N,207 ± 2
C=C[SiH2]CCC(N)O,211 ± 2
CC(O)[SiH2]C/C=C/N,230 ± 2

isomer,energy
CCC(O)(C=S)OC=O,0
CCC1(O)OCOC1=S,3 ± 3
CCC(=O)C(=S)OCO,28 ± 3
CCC1(OCO)OC1=S,110 ± 3

isomer,energy
CCSC(C)C(N)=O,0
CCS/C(C)=C(\N)O,87 ± 2
CCS/C(C)=C(\[NH3+])[O-],159 ± 2

isomer,energy
N[C@H](C=O)[C@@H](Cl)C=O,0
NC(O)/C=C(/Cl)C=O,19 ± 2
N=C[C@H](O)[C@@H](Cl)C=O,23 ± 2
NC(C=O)O/C=C/Cl,73 ± 2
N[C@H]1O[C@@H]1[C@@H](Cl)C=O,75 ± 2
N[C@H]1O[C@@H]1/C(Cl)=C\O,94 ± 2

isomer,energy
CC([SiH3])/C=N/[SiH2]C(C)C,0
CC([SiH3])/C=N/C(C)(C)[SiH3],94 ± 3
CC([SiH3])CN1[SiH2]C1(C)C,122 ± 3
CC([SiH3])/C=[NH+]/C(C)(C)[SiH2-],264 ± 3

isomer,energy
C/N=C([O-])/[N+](C)=C\P,0
C/N=C(/NC)OC=P,7 ± 2
C/N=C1\OC(P)N1C,16 ± 2

isomer,energy
FC1=NSCO1,0
FC1N=[S+][CH-]O1,77 ± 2
FC1(N=S)CO1,188 ± 9
F/N=C1\OCS1,217 ± 2

isomer,energy
C=C(/C=N\C)[SiH](C)OC,0
C/N=C1/OCCC1[SiH2]C,32 ± 3
C=C([SiH2]C)/C(=N\C)OC,99 ± 3
C=N/C(OC)=C(\C)[SiH2]C,134 ± 3
COC1=C([SiH2]C)CN1C,172 ± 3